Calculated reaction path (gas phase, no zero-point energy; from a machine-learned potential, ±3 kJ/mol)

CNC(=N)/C(C)=C(\Cl)CF → CNC1=C(C)C(Cl)(CF)N1 (ring closure (ring of 4))

Start (Å)
C -1.51 -2.70 -0.55
N -0.47 -1.70 -0.36
C -0.77 -0.57 0.34
N -1.86 -0.48 1.01
C 0.32 0.47 0.35
C 1.13 0.48 1.62
C 0.47 1.28 -0.69
Cl -0.56 1.11 -2.10
C 1.41 2.42 -0.95
F 2.22 2.72 0.12
H -1.08 -3.56 -1.06
H -1.89 -3.00 0.42
H -2.35 -2.31 -1.13
H 0.19 -1.58 -1.11
H -1.88 0.40 1.52
H 1.54 -0.52 1.77
H 0.47 0.68 2.47
H 1.93 1.21 1.61
H 2.05 2.18 -1.80
H 0.83 3.31 -1.19

Saddle point (Å), 235 kJ/mol above the start
C -1.69 -2.69 0.35
N -0.45 -1.97 0.19
C -0.41 -0.62 0.11
N -1.58 0.12 0.12
C 0.66 0.23 -0.09
C 2.13 0.06 0.14
C -0.02 1.38 -0.57
Cl -0.68 1.48 -2.23
C 0.37 2.77 -0.18
F 0.83 2.78 1.12
H -1.47 -3.70 0.69
H -2.30 -2.18 1.10
H -2.27 -2.73 -0.57
H 0.32 -2.46 -0.24
H -1.53 0.78 0.88
H 2.50 -0.85 -0.35
H 2.37 -0.01 1.20
H 2.69 0.89 -0.27
H 1.18 3.12 -0.83
H -0.48 3.44 -0.27

Product (Å), 67 kJ/mol from the start
C -1.65 -2.49 0.44
N -0.41 -1.80 0.74
C -0.20 -0.57 0.16
N -1.23 0.43 0.06
C 0.80 0.15 -0.38
C 2.19 -0.05 -0.85
C -0.14 1.32 -0.42
Cl -0.44 1.99 -2.06
C 0.12 2.52 0.46
F 0.30 2.12 1.77
H -1.77 -3.32 1.14
H -2.48 -1.80 0.58
H -1.69 -2.87 -0.58
H 0.41 -2.39 0.69
H -1.58 0.72 0.97
H 2.46 -1.11 -0.82
H 2.91 0.49 -0.25
H 2.29 0.29 -1.89
H 1.03 3.03 0.13
H -0.72 3.21 0.42

Bond lengths, start to saddle to product (Å; atoms in order): N4-C7 3.38, 2.12, 1.49